[1,5] hydrogen shift, calculated reaction energy and barrier (gas phase, electronic energies; closed-shell steps only; from a machine-learned potential)

(reaction energy, barrier; kcal/mol)
C=C1CN(C)C(/C=C\N)=C=N1 | C=C1CN(C)/C(=C/C=N)C=N1 | -38.0 ± 0.8 | 1.3 ± 0.8
CC(=N)/C(S)=C(\N)O | C/C(N)=C(\S)C(=N)O | -2.2 ± 0.6 | 5.6 ± 0.6
C=C(Cl)/C(=C\S)OCC | CCO/C(C=S)=C(/C)Cl | -4.3 ± 0.6 | 23.3 ± 0.6
C=C=C/C(C)=C\[SiH](C)C | C=C/C=C(/C)C=[Si](C)C | 3.9 ± 0.6 | 27.1 ± 0.8
C=CC/C(=N/O)C(=C)C | C=CCC(N=O)=C(C)C | 9.2 ± 0.6 | 34.7 ± 0.7
CCN/N=C(/Cl)C#CCl | CC/N=N/C(Cl)=C=CCl | -0.7 ± 0.6 | 36.1 ± 0.7
NN=C=C=C(N)S | N=C(S)C#CNN | 1.8 ± 0.5 | 44.7 ± 0.5
C=C=C1COC(C)C1=C=S | C#CC1=C(C=S)C(C)OC1 | -6.2 ± 0.7 | 46.1 ± 0.7
C=C=C(C(=O)Cl)C(=O)N=C | C#C/C(C(=O)Cl)=C(/[O-])[NH+]=C | 16.4 ± 0.8 | 47.0 ± 0.7
C=CC/C(=N/O)c1ccccc1 | C=CC/C(N=O)=C1\C=CC=CC1 | 40.2 ± 2.2 | 49.6 ± 0.9
CCC1=CC=CNC1O | CC[C@H]1C=CC=N[C@@H]1O | 5.8 ± 0.6 | 51.2 ± 0.6
C/C=C(/C=N)C(F)OCN | C=C/C(=C\N)C(F)OCN | 1.9 ± 0.7 | 68.9 ± 0.7
C/C=C1/C(OS)=CN1O | C=CC1=C(OS)CN1O | -4.4 ± 0.6 | 75.3 ± 0.7
C=C1C(C)=CC[SiH]1C | CC1=C(C)[SiH](C)C=C1 | 1.7 ± 0.6 | 78.1 ± 0.6
c1csc(C2=NNCC2)c1 | C1=CS/C(=C2\CCN=N2)C1 | 20.0 ± 0.7 | 96.7 ± 0.7